Computed reactions, easiest found (electronic energies, gas phase; relative to separate molecules; from a machine-learned potential, ±0.7 kcal/mol)

product, barrier, reaction energy (kcal/mol)

Start: CBC.COCC1=CCC1
COC[C@@H]1CC[C@H]1B(C)C	2.9	-36.1
COCC1(B(C)C)CCC1	3.2	-36.0